Computed reactions and their energies (gas phase, electronic energies; products apart; ±0.7 kcal/mol)

reactant: CC(=[NH:1])[N:2]1O[C@@H]2O[C@H:3]1[CH2:4]C2=O
product: C/C([NH2:1])=[N:2]\OC1O[CH:3]=[CH:4]C1=O
bonds: broken N2–C3, C4–H5; formed N1–H5
reaction energy: -5.3 kcal/mol

reactant: N=[C:2]([CH3:1])[N:3]1[C@@H]2CC(=O)[C@@H](O2)[O:4]1
product: N=[C:2]1[N:3]([CH3:1])[C@@H]2CC(=O)[C@@H](O2)[O:4]1
bonds: broken C1–C2, N3–O4; formed C1–N3, C2–O4
reaction energy: -38.1 kcal/mol

reactant: C=C(C[SH:1])[C:2](CCC)=[NH:3]
product: C=C1C[S:1][C:2]1(CCC)[NH2:3]
bonds: broken S1–H4; formed S1–C2, N3–H4
reaction energy: 3.0 kcal/mol

reactant: C[CH2:3]CC(=N)[C:2](CS)=[CH2:1]
product: C[C@H:3]1CC(=N)[C@H:2](CS)[CH2:1]1
bonds: broken C3–H4; formed C1–C3, C2–H4
reaction energy: -14.3 kcal/mol

reactant: C=C(CS)[C:1](=[NH:2])[CH2:3]CC
product: C=C(CS)[C:1]#[N:2].CC[CH3:3]
bonds: broken C1–C3, N2–H4; formed C3–H4
reaction energy: 10.0 kcal/mol

reactant: C[CH2:1][S:2][C:3](C)(O)C#[C:4]N
product: C[C:3](O)=C=[CH:4]N.C[CH:1]=[S:2]
bonds: broken C1–H5, S2–C3; formed C4–H5
reaction energy: 14.9 kcal/mol

reactant: CC[S:1][C:2](C)(C#CN)[OH:3]
product: CC[SH:1].C[C:2](C#CN)=[O:3]
bonds: broken S1–C2, O3–H4; formed S1–H4
reaction energy: 6.7 kcal/mol

reactant: CCS[C:1](C#CN)([CH3:2])[OH:3]
product: CCS[C:1](C#CN)=[CH2:2].[OH2:3]
bonds: broken C1–O3, C2–H4; formed O3–H4
reaction energy: 10.2 kcal/mol

reactant: CCS[C:1](C)([OH:2])[C:3]#CN
product: CCS[C:1](C)=[O:2].NC#[CH:3]
bonds: broken C1–C3, O2–H4; formed C3–H4
reaction energy: 2.2 kcal/mol

reactant: CCSC(C)(O)[C:1]#C[NH2:2]
product: CCSC(C)(O)[CH:1]=C=[NH:2]
bonds: broken N2–H3; formed C1–H3
reaction energy: -13.4 kcal/mol

reactant: CC=[C:1]=C1CN=C(S)C[NH:2]1
product: C/C=[CH:1]/C1=[N:2]CC(S)=NC1
bonds: broken N2–H3; formed C1–H3
reaction energy: -24.1 kcal/mol

reactant: CC=C=C1[CH2:1]N=C(S)C[NH:2]1
product: C/C=[C-]\C1=[CH:1]N=C(S)C[NH2+:2]1
bonds: broken C1–H3; formed N2–H3
reaction energy: 48.5 kcal/mol

reactant: CC=C=C1CN=[C:1]([SH:2])[CH2:3]N1
product: CC=C=C(CN=[C:1]=[S:2])N[CH3:3]
bonds: broken C1–C3, S2–H4; formed C3–H4
reaction energy: -1.3 kcal/mol

reactant: SC1=N[CH2:3]C(=C=[CH:2][CH3:1])NC1
product: SC1=N[CH:3]=C(C#[CH:2])NC1.[CH4:1]
bonds: broken C1–C2, C3–H4; formed C1–H4
reaction energy: 14.2 kcal/mol